Easiest reactions found, calculated (gas phase, no zero-point energy; relative to separate molecules; closed-shell steps only; from a machine-learned potential)

reaction, barrier, reaction energy (kcal/mol)
C/C=C/CF.c1cc[nH]c1 -> C[C@@H]1[C@@H](CF)[C@@H]2C=C[C@H]1N2 | 28.8 ± 0.7 | -5.9 ± 0.7
C/C=C/CF.c1cc[nH]c1 -> C=C[C@@H](CF)[C@H]1CC=CN1 | 46.7 ± 0.7 | +2.4 ± 0.7
C/C=C/CF.c1cc[nH]c1 -> CC[C@@H](CF)[C@H]1C=CN=C1 | 50.6 ± 0.7 | -4.9 ± 0.7
C/C=C/CF.c1cc[nH]c1 -> C[C@@H](/C=C/F)[C@@H]1C=CNC1 | 50.7 ± 0.7 | +2.1 ± 0.7
C/C=C/CF.c1cc[nH]c1 -> C[C@@H](CCF)[C@@H]1C=CN=C1 | 50.9 ± 0.7 | -6.5 ± 0.7
C/C=C/CF.c1cc[nH]c1 -> C/C(=C/CF)C1C=CCN1 | 62.2 ± 0.7 | +5.5 ± 0.7
C/C=C/CF.c1cc[nH]c1 -> C/C=C/[C@@H](F)[C@@H]1C=CCN1 | 64.8 ± 2.1 | +2.2 ± 0.7
C=C(C)C(C)=O.C=C/C=C\OC -> CO[C@@H]1C=CC[C@@](C)(C(C)=O)C1 | 23.5 ± 0.5 | -38.1 ± 0.5
C=C/C=C\COC.c1c[nH]cn1 -> COCC/C=C/Cc1c[nH]cn1 | 73.2 ± 0.9 | -23.8 ± 0.8
C=C/C=C\COC.c1c[nH]cn1 -> C/C=C/C(COC)c1c[nH]cn1 | 74.1 ± 0.9 | -25.8 ± 0.8